Computed activation energies (electronic energies, gas phase; relative to separate molecules; closed-shell steps only; machine-learned potential)

product, barrier (kcal/mol)

**Fn1osoc(=S)o1.O=C1C=COC1**
FN1OSOC(SOc2ccoc2)O1	38.3 ± 1.0  (addition)
FN1OSO[C@]2(OC3=C[C@@H](OC3)S2)O1	51.6 ± 1.0  ([4+2] cycloaddition)
**C=NC(=C)C(C)(Br)CC**
CCC(C)(Br)C1=NCC1	39.6 ± 0.6  (ring closure (ring of 4))
C=N/C(CBr)=C(\C)CC	40.9 ± 2.1  ([1,3] shift of a group)
Br.C=NC(=C)/C(C)=C/C	41.4 ± 0.7  (loss of hydrogen bromide)
Br.C=NC(=C)C(=C)CC	49.9 ± 0.7  (loss of hydrogen bromide)
C/C=C(/C)Br.C=C=NC	68.0 ± 0.6
C=C(Br)CC.C=C=NC	69.3 ± 0.6
**CC#CN(C)N**
C/C=[C-]/[N+](C)=N	59.8 ± 0.4  ([1,4] hydrogen shift)
C=C[C]N(C)N	68.9 ± 0.4  ([1,2] hydrogen shift)
C#CC.CN=N	84.0 ± 0.4
**BC1(S)CO1.C=N/C=C1/CO1**
SC1([BH2-]CC2=[O+]CN=C2)CO1	19.0 ± 0.8
**C=C(/C(O)=C/CC)C(C)F**
CC[C@H]1CC([C@H](C)F)=C1O	42.1 ± 0.7  (ring closure (ring of 4))
CC[C@H]1C(=O)[C@]1(C)[C@@H](C)F	54.1 ± 0.7
C.C=CC(=O)C(=C)C(C)F	64.7 ± 0.7  (loss of methane)
**C[C@H]1C[NH2+][BH2-][C@]1(C)Cl**
C[C@H]1CNB[C@]1(C)Cl.[H][H]	43.3 ± 0.6  (loss of hydrogen)
BNC[C@H](C)[C@@H](C)Cl	64.0 ± 0.6
CC(C)C(C)(Cl)BN	80.1 ± 0.6
C=[NH+][BH2-]C(C)(Cl)CC	98.5 ± 0.6
**C1NN2CC2O1.CC1=NCNS1**
C/C(=N/CNS)N1COC2CN21	50.0 ± 0.8
**C/C=[O+]/[BH-](C)C**
CCOB(C)C	13.4 ± 0.4  ([1,3] hydrogen shift)
CBOC(C)C	24.7 ± 0.4  ([1,3] shift of a group)
C=CO.CBC	73.8 ± 0.4
**CC(C)(Cl)C1=CCN1O**
C=C/C(=N/O)C(C)(C)Cl	19.9 ± 0.6  (ring opening)
C=C/C(=N\O)C(C)(C)Cl	45.4 ± 0.7  (ring opening)
CC(C)(Cl)C1=CC=N1.O	53.2 ± 2.1  (loss of water)
CC(C)(Cl)/C=C/CN=O	58.3 ± 2.1
CC1(C)C(Cl)=CCN1O	62.6 ± 2.1
CC(C)(Cl)C1=[N+]([O-])CC1	67.7 ± 0.6  ([1,4] hydrogen shift)
**C/N=C1\NC1ON**
C=N/C(N)=C\ON	47.8 ± 0.6
C/N=C1C=N/1.NO	58.4 ± 0.5
**C=C(C#N)[Si-]=[SH+].COC12ON1P2**
C=C(C#N)[Si-](S)OC1(OC)[N+]#[PH]1	-8.4 ± 0.8
**CC/C(C)=C(/N)NO**
C/C=C(/C)C(=N)N.O	38.5 ± 2.1  (loss of water)
CC/C(C)=C(/[NH3+])[N-]O	52.8 ± 0.6  ([1,3] hydrogen shift)
CCC(C)C(=N)NO	61.3 ± 0.6  ([1,3] hydrogen shift)
CCC(C)=C=NO.N	62.2 ± 0.6  (loss of ammonia)
C.C=C(C)/C(N)=N\O	76.5 ± 0.6  (loss of methane)